Calculated reaction path (gas phase, no zero-point energy; ±0.8 kcal/mol)

CC(=O)CCC(=O)/N=C\C#N → C=C1CCC(=O)NC(C#N)O1

19
reactant, positions in Å
C 0.14 -1.03 1.18
C 1.05 -1.53 0.09
O 1.69 -2.55 0.14
N 1.07 -0.72 -1.08
C 2.01 0.10 -1.27
C -1.18 -0.47 0.68
C -1.11 0.96 0.20
C -2.29 1.46 -0.59
O -0.15 1.66 0.44
C 3.09 0.32 -0.32
N 3.95 0.52 0.43
H 0.68 -0.25 1.71
H -0.01 -1.87 1.86
H 2.04 0.70 -2.17
H -1.61 -1.09 -0.11
H -1.92 -0.48 1.49
H -3.22 1.12 -0.15
H -2.27 2.55 -0.64
H -2.23 1.05 -1.59

19
transition state, 46.5 kcal/mol above the reactant
C 0.13 -1.08 1.10
C 0.57 -1.43 -0.30
O 0.80 -2.54 -0.70
N 0.66 -0.31 -1.25
C 1.38 0.73 -0.91
C -1.15 -0.22 1.18
C -1.02 0.96 0.25
C -1.70 0.89 -0.97
O -0.05 1.75 0.43
C 2.42 0.68 0.07
N 3.31 0.62 0.81
H 0.94 -0.53 1.57
H 0.00 -2.02 1.64
H 1.37 1.60 -1.57
H -2.03 -0.82 0.93
H -1.25 0.13 2.21
H -2.57 0.25 -1.07
H -1.61 1.72 -1.66
H -0.45 0.07 -1.44

19
product, 1.5 kcal/mol relative to the reactant
C 0.19 -1.19 1.03
C 0.50 -1.50 -0.41
O 0.35 -2.59 -0.93
N 0.91 -0.42 -1.16
C 1.17 0.90 -0.67
C -1.08 -0.33 1.10
C -1.09 0.81 0.12
C -2.14 1.23 -0.57
O 0.10 1.52 0.04
C 2.37 0.95 0.20
N 3.32 0.99 0.86
H 1.02 -0.66 1.49
H 0.05 -2.13 1.55
H 1.38 1.52 -1.55
H -1.96 -0.95 0.92
H -1.17 0.07 2.11
H -3.09 0.74 -0.47
H -2.06 2.09 -1.22
H 0.97 -0.58 -2.15

Changing bonds at start, saddle and product (Å; atoms numbered as listed): C8–H19 1.09, 1.57, 3.93; N4–H19 3.77, 1.19, 1.01; C5–O9 3.17, 2.21, 1.42